Calculated relative energies of isomers, kJ/mol (gas phase, electronic energies; best shapes found; ±2 kJ/mol)

isomer,energy
C=C(C)/N=C/NCO,0
C=C(C)N/C=N/CO,21
CC1=NC(NCO)C1,49

isomer,energy
C=CC(=O)/N=C(\C)N,0
C/C=C1/N=C(N)CO1,24
C/C=C1\N=C(N)CO1,25
C=CC1=NC(N)CO1,48
C=CC1(N)N=CCO1,93
NC/C=C1\N=CCO1,95
C=CC(=N)OCC=N,113
C=C/C(=N/C=N)OC,135